Lowest calculated barriers found (gas phase, no zero-point energy; reactants and products apart; closed-shell steps only; machine-learned potential)

Reactions of CC1CC=NP(C)O1
→ C=C/N=P\C.CC=O: Ea = 59.9 ± 0.6 kcal/mol, ΔE +52.0 ± 0.6 kcal/mol  (retro-[4+2] cycloaddition)
→ C.CC1C=CN=PO1: Ea = 63.8 ± 0.6 kcal/mol, ΔE +17.7 ± 0.6 kcal/mol  (loss of methane)
→ C=P/N=C\CC(C)O: Ea = 64.8 ± 0.6 kcal/mol, ΔE +39.4 ± 0.6 kcal/mol
→ C=CC/C=N\P(C)O: Ea = 65.6 ± 0.6 kcal/mol, ΔE +16.1 ± 0.6 kcal/mol
→ C/C=C/C=N\P(C)O: Ea = 68.2 ± 0.6 kcal/mol, ΔE +9.1 ± 0.6 kcal/mol
→ C/P=N/CCC(C)=O: Ea = 73.4 ± 0.6 kcal/mol, ΔE +25.9 ± 0.6 kcal/mol
→ C/P=N\CCC(C)=O: Ea = 75.7 ± 0.6 kcal/mol, ΔE +25.2 ± 0.6 kcal/mol
→ CP/N=C\CC(C)=O: Ea = 83.0 ± 0.6 kcal/mol, ΔE +25.0 ± 0.6 kcal/mol
Reactions of O=C(Cl)C(=O)c1ccc(F)cc1
→ O=C(Cl)c1ccc(F)cc1.[C-]#[O+]: Ea = 35.2 ± 0.8 kcal/mol, ΔE -3.2 ± 0.8 kcal/mol  (loss of carbon monoxide)
Reactions of CC(C)CC=C=O.COO
→ COOC(=O)CCC(C)C: Ea = 35.0 ± 0.4 kcal/mol, ΔE -38.8 ± 0.4 kcal/mol  (addition)
Reactions of C[C@@H](O)[C@H](C(=O)C=N)[C@@H](C)F
→ CC(F)/C=C(\O)C=N.CC=O: Ea = 33.9 ± 0.8 kcal/mol, ΔE +18.4 ± 0.8 kcal/mol  (loss of acetaldehyde)
→ C[C@@H](F)[C@H]1C(=O)[C@@H](N)O[C@@H]1C: Ea = 52.0 ± 0.8 kcal/mol, ΔE -11.8 ± 0.8 kcal/mol
→ C/C=C(/C(=O)C=N)C(C)F.O: Ea = 61.0 ± 0.8 kcal/mol, ΔE +12.2 ± 0.8 kcal/mol  (loss of water)
→ C[C@@H](O)[C@@H]([C@@H](C)F)[C@@]1(O)C=N1: Ea = 61.8 ± 2.1 kcal/mol, ΔE +30.2 ± 0.8 kcal/mol
→ C=C[C@@H](C(=O)C=N)[C@@H](C)O.F: Ea = 62.7 ± 0.8 kcal/mol, ΔE +15.8 ± 0.8 kcal/mol  (loss of hydrogen fluoride)
→ C/C=C(\C(=O)C=N)C(C)O.F: Ea = 63.5 ± 0.8 kcal/mol, ΔE +15.0 ± 0.8 kcal/mol  (loss of hydrogen fluoride)
→ C[C@@H](O)/C(=C(/O)C=N)[C@@H](C)F: Ea = 71.8 ± 0.8 kcal/mol, ΔE +5.3 ± 0.8 kcal/mol  ([1,3] hydrogen shift)
→ C=C[C@H](C(=O)C=N)[C@@H](C)F.O: Ea = 72.7 ± 0.8 kcal/mol, ΔE +15.6 ± 0.8 kcal/mol  (loss of water)
Reactions of COCC(C)=C=O.P
→ COC/C(C)=C(\O)P: Ea = 36.4 ± 0.6 kcal/mol, ΔE -16.6 ± 0.6 kcal/mol  (addition)
→ COCC(C)(P)C=O: Ea = 39.7 ± 0.6 kcal/mol, ΔE -24.4 ± 0.6 kcal/mol  (addition)
→ COCC(C)C(=O)P: Ea = 49.5 ± 0.6 kcal/mol, ΔE -26.5 ± 0.6 kcal/mol  (addition)
Reactions of CC(=C=O)CF.CC(=O)O
→ CC(=O)OC(=O)C(C)CF: Ea = 14.5 ± 0.7 kcal/mol, ΔE -25.3 ± 0.7 kcal/mol  (addition)
→ C/C(=C\F)C(=O)OC(C)O: Ea = 51.8 ± 0.7 kcal/mol, ΔE -16.2 ± 0.7 kcal/mol  (addition)
Reactions of CC(=C=O)[Si](C)(C)C.N
→ C/C(=C(\N)O)[Si](C)(C)C: Ea = 31.1 ± 0.6 kcal/mol, ΔE -7.2 ± 0.6 kcal/mol  (addition)
Reactions of CCN(N)n1oson1O
→ CCN(N)/N=N/O.O=S=O: Ea = 0.9 ± 0.7 kcal/mol, ΔE -92.7 ± 0.7 kcal/mol  (retro-[3+2] cycloaddition)
→ CCN(N)/N=N\O.O=S=O: Ea = 7.1 ± 0.7 kcal/mol, ΔE -89.3 ± 0.7 kcal/mol  (retro-[3+2] cycloaddition)